Calculated reaction energies (electronic energies, gas phase; products apart; closed-shell steps only; ±3 kJ/mol)

N=C(CO)CC1CCC1
→ C=C1CCC1.N=CCO: ΔE +123 kJ/mol
→ CO.N#CCC1CCC1: ΔE +41 kJ/mol  (loss of methanol)
→ CC1CCC1.N#CCO: ΔE +55 kJ/mol
→ C=O.N=CCC1CCC1: ΔE +106 kJ/mol  (loss of formaldehyde)